Isomers by computed energy, kcal/mol (gas phase, electronic energies; best shapes found; machine-learned potential)

CC(=O)OC(=O)C=N < CC1ON=CC(=O)O1 < CC(=O)O/N=C\C=O < C=COC(=O)CN=O < CC1O[NH+]=C=C([O-])O1
0.0, 33.3 ± 0.6, 41.9 ± 0.6, 64.9 ± 0.6, 72.3 ± 0.6

---

CCOC(=S)C1=C(Br)SCS1 < CCO/C([S-])=C1/SC=[S+]C1Br < CCOC1=C2SCSC2(Br)S1
0.0, 13.0 ± 0.8, 18.4 ± 0.8

---

C=C(O)C1(C)CCCO1 < C=C(O)/C(C)=C/CCO < CC1=C(O)CC1CCO < CC1(CCCO)CC1=O
0.0, 11.6 ± 0.4, 18.9 ± 0.4, 27.0 ± 0.4

---

C=C=C1CC[SiH2]OC1 < O/C=C1\C=C[SiH2]CC1 < C#CC(=C)CC[SiH2]O < OCC1=C=C[SiH2]CC1
0.0, 2.7 ± 0.6, 6.4 ± 0.6, 37.0 ± 0.6

---

C/N=C(\S)C(Cl)CC=N < CN1NCCC(Cl)C1=S < C=NN(C)C(=S)C(C)Cl < CN1N2CC[C@@H](Cl)[C@]12S < C[N+]1=NCC[C@@H](Cl)[C@H]1[S-] < [CH2-]N1[NH2+]CCC(Cl)C1=S
0.0, 0.5 ± 0.6, 12.7 ± 0.6, 23.2 ± 0.6, 32.9 ± 0.6, 78.2 ± 0.6

---

O=C1C=CCSS1 < O=C1SCC1C=S < O=C(C=S)C1CS1 < C=CC(=O)C=S=S < O=C1[C@H]2CSS[C@@H]12 < C1=C2OC2CSS1
0.0, 11.9 ± 0.5, 25.4 ± 0.5, 27.5 ± 0.5, 29.9 ± 0.5, 49.2 ± 0.5

---

C[C@@]12CC[C@@H](OC1)[C@@H]2N < CC(C)(C=N)CCC=O < CC1(C=N)CCCOC1 < CCCC(C)(C=N)C=O
0.0, 6.5 ± 0.6, 6.6 ± 0.6, 8.2 ± 0.6

---

CC(N)C1=CNC=C(Cl)S1 < C/C(N)=C1\S[C@@H](Cl)[C@H]2N[C@@H]12 < C[C@@H](N)[C@]12C=[NH+][CH-][C@@]1(Cl)S2
0.0, 3.7 ± 0.7, 20.8 ± 0.7

---

CC(C)(C)N1CC1O < C/C(=N/O)C(C)(C)C < CC(C)(C)C1CN1O
0.0, 6.1 ± 0.6, 27.9 ± 0.6

---

C[C@@H]1CC[C@@H](N)C1=O < CC1=C(O)C(N)CC1 < CC/C(C)=C(/O)C=N < C[C@@H]1CC[C@H]2N[C@@]12O < C/C(=C\O)CCC=N < CC(=C=O)CCCN
0.0, 6.7 ± 0.6, 15.9 ± 0.6, 23.0 ± 0.6, 25.2 ± 0.6, 25.7 ± 0.6